Calculated reaction energies (electronic energies, gas phase; relative to separate molecules; from a machine-learned potential, ±0.8 kcal/mol)

reactant: C=C1CPSS1.C=CCN(O)S
product: CC1(C/C=C\N(O)S)CPSS1
reaction energy: -25.0 kcal/mol

reactant: C=C1CPSS1.C=CCN(O)S
product: CC1(C/C=C/N(O)S)CPSS1
reaction energy: -26.3 kcal/mol